Isomers by computed energy, kcal/mol (gas phase, no zero-point energy; best shapes found; ±0.5 kcal/mol)

C=C(O)C(=N)NC < CNCC(O)=C=N < CNCC1(O)C=N1
0.0, 33.7, 39.2